Easiest reactions found, calculated (electronic energies, gas phase; ±0.5 kcal/mol)

From CCN[C@H]1S[C@@H]1C
1. CC/[NH+]=C/C(C)[S-]; Ea = 24.5 kcal/mol   ΔE 15.8 kcal/mol
2. C=CC(S)NCC; Ea = 63.6 kcal/mol   ΔE 8.4 kcal/mol
3. CCSC(C)C=N; Ea = 73.9 kcal/mol   ΔE -2.3 kcal/mol